Computed reactions, easiest found (electronic energies, gas phase; reactants and products apart; closed-shell steps only; from a machine-learned potential, ±0.6 kcal/mol)

Start: C[C@]12NN1[C@@H]2C(=O)S

| product | reaction energy (kcal/mol) | barrier (kcal/mol) |
|---|---|---|
| CC1(/C=C(\O)S)N=N1 | -14 | 13 |
| CC(=N)/N=C/C(=O)S | -55 | 19 |
| C[C@]12NN1[C@@H]2C(O)=S | 3 | 32 |

Start: CCN1CN1C.O=C1CCC1

| product | reaction energy (kcal/mol) | barrier (kcal/mol) |
|---|---|---|
| CCCC(=O)C1N(C)N1CC | -27 | 80 |
| C=NCC.CN1CCCC1=O | -62 | 94 |

Start: CP(F)N1CN1.NC(=S)CO

| product | reaction energy (kcal/mol) | barrier (kcal/mol) |
|---|---|---|
| CP(F)N1CN1C(N)(S)CO | -5 | 32 |

Start: C=CC1=C[SiH2]S1

| product | reaction energy (kcal/mol) | barrier (kcal/mol) |
|---|---|---|
| C=CC(=S)C=[SiH2] | 40 | 42 |
| C#CC=C.[SiH2]=S | 47 | 48 |
| C=C[C-]1C[SiH]=[S+]1 | 25 | 55 |